Isomers, calculated energies in kJ/mol (gas phase, no zero-point energy; best shapes found; ±2 kJ/mol)

isomer,energy
O=C1CNC(=O)N1,0
CNC(=O)N=C=O,59
O=C1N=C(O)CN1,65
OC1=NC(O)=NC1,112
N=C(O)CN=C=O,115
N=CC(O)N=C=O,174
C=NC(=O)/N=C/O,187

isomer,energy
CC(N)(C=O)C(=O)Br,0
C/C(C=O)=C(\Br)ON,220
C/C(=C/O)C1(Br)NO1,247

isomer,energy
C=C(Cl)C(O)ON,0
NO/C=C(\Cl)CO,27
NOCC1(Cl)CO1,81

isomer,energy
CC(O)(F)C1=C(O)C(=N)C1,0
C=C(C(O)=C=N)C(C)(O)F,58
C/C(=C(\[O-])C#[NH+])C(C)(O)F,113